Loss of water, calculated (gas phase, electronic energies; products apart; closed-shell steps only)

barrier, reaction energy in kcal/mol
- O=C/C=C\NC(O)O → O.O=C/C=C\NC=O: 47 ± 1, -1 ± 1
- C[SiH](O)SN → C[SiH]1NS1.O: 57 ± 1, 45 ± 1
- CSC(C)CNO → O.[CH2-][S+]1NCC1C: 62 ± 2, 23 ± 1
- O=C/C=C\NC(O)O → O.O=C/C=C\N=C/O: 63 ± 1, 19 ± 1
- CC(O)COCF → C/C=C/OCF.O: 75 ± 1, 15 ± 1
- N[C@@H]1CS[C@@H]1O → O.[CH]SCC=N: 80 ± 1, 64 ± 1